Isomers, calculated energies in kcal/mol (gas phase, no zero-point energy; best shapes found; ±0.5 kcal/mol)

O=[N+]([O-])/C=C\C=S  0.0
O=[N+]([O-])C=C=CS  14.4
[O-]N(O)C#CC=[SH+]  42.8